Calculated reaction energies (electronic energies, gas phase; reactants and products apart)

reaction, reaction energy (kcal/mol)
CCC(=O)[SiH3].C[SiH2]C(O)=S>>CC[C@H]([SiH3])O[Si@H](C)C(O)=S,-45.0 ± 0.7
CCC(=O)[SiH3].C[SiH2]C(O)=S>>CCC(O)([SiH3])S/C(O)=[SiH]\C,19.4 ± 0.7
CCC(=O)[SiH3].C[SiH2]C(O)=S>>C/C=C(/[SiH3])OSC(O)[SiH2]C,14.7 ± 0.7
CP1COC1(Cl)N=O>>CP1COC(Cl)=[N+]1[O-],-18.9 ± 0.6
CP1COC1(Cl)N=O>>CP(C[O-])C(Cl)=[N+]=O,33.2 ± 2.1
CP1COC1(Cl)N=O>>C=PC.O=NC(=O)Cl,9.7 ± 0.6
CP1COC1(Cl)N=O>>C/P=C(\Cl)N=O.C=O,13.3 ± 0.6
BC(O)/C(Cl)=C\C>>C/C=C(/[BH2-]Cl)C=[OH+],-16.3 ± 0.5
BC(O)/C(Cl)=C\C>>CCC1(Cl)[BH-]2[OH+]C21,8.8 ± 0.5
BC(O)/C(Cl)=C\C>>B/C=C(\Cl)C=C.O,2.4 ± 0.5
BC(O)/C(Cl)=C\C>>BC(O)C#CC.Cl,27.7 ± 0.5
CC1(OCN)C=CO1>>C/C(=C\C=O)OCN,-25.3 ± 0.6
CC1(OCN)C=CO1>>C=N.CC1(O)C=CO1,13.9 ± 0.6
CC1(OCN)C=CO1>>CC1=CCO1.NC=O,-8.0 ± 0.6